Calculated reactions and barriers (gas phase, electronic energies; products apart; from a machine-learned potential, ±0.6 kcal/mol)

C[CH:2](C=[CH2:1])[C:3](Cl)=C=[C:4]=O → C/[CH:2]=C\[CH2:1][C:4](=O)C#[C:3]Cl ([3,3] sigmatropic shift): broken C2-C3; formed C1-C4; barrier 37.7 kcal/mol; energy change 7.9 kcal/mol

C[CH:2](C=[CH2:1])[C:3](Cl)=[C:4]=C=O → C[C:2]1=C[CH2:1][C:4](=C=O)[CH:3]1Cl (rearrangement): broken C2-H5; formed C1-C4, C3-H5; barrier 52.7 kcal/mol; energy change -31.5 kcal/mol

C[CH:3](C(Cl)=[C:4]=C=O)[CH:2]=[CH2:1] → C/[CH:3]=C(\Cl)[CH:4]=C=O.[CH:1]#[CH:2] (loss of acetylene): broken C1-H5, C2-C3; formed C4-H5; barrier 61.2 kcal/mol; energy change 25.1 kcal/mol

C=C[CH:1]([CH3:2])[C:3](Cl)=C=[C:4]=O → C=C[CH:1]=[CH2:2].O=[CH:4]C#[C:3]Cl (loss of butadiene): broken C1-C3, C2-H5; formed C4-H5; barrier 64.4 kcal/mol; energy change 36.4 kcal/mol

CC([CH:2]=[CH2:1])[C:3](Cl)=C=C=[O:4] → C[C@@H]1[C@@H:2]2[CH2:1][O:4]C#C[C@:3]12Cl (rearrangement): formed C1-O4, C2-C3; barrier 65.1 kcal/mol; energy change 58.8 kcal/mol